[2+2] cycloaddition, calculated reaction energy and barrier (gas phase, no zero-point energy; relative to the pair in contact; from a machine-learned potential)

(reaction energy, barrier; kcal/mol)
C=C.C=[NH2+]>>C1C[NH2+]C1  -23.9 ± 0.3  28.6 ± 0.3
C=C.C=[OH+]>>C1C[OH+]C1  -15.4 ± 0.2  10.8 ± 0.2
C=CF.C=[NH2+]>>FC1CC[NH2+]1  -15.6 ± 0.4  23.1 ± 0.4
C=C.C=[O+]C>>C[O+]1CCC1  -19.5 ± 0.2  12.7 ± 0.2
C=CF.CC#[O+]>>CC1=[O+]C(F)C1  -11.9 ± 0.4  11.1 ± 0.4
C=CF.C=[O+]C>>C[O+]1CC(F)C1  -11.5 ± 0.4  23.7 ± 0.4
C=C.O=[N+]=O>>O=[N+]1CCO1  -35.4 ± 0.4  12.4 ± 0.4
C=CCOC.C=[NH2+]>>COCC1CC[NH2+]1  -18.6 ± 0.5  25.1 ± 0.5
C=CBr.C=[O+]C>>C[O+]1CC(Br)C1  -13.2 ± 0.4  23.7 ± 0.4